Computed reactions, easiest found (electronic energies, gas phase; relative to separate molecules; closed-shell steps only)

Start: CC(=N)SCO.CCSSCN
1. CCSSCNC(C)(N)SCO; barrier 51.5 ± 0.8 kcal/mol, ΔE -8.6 ± 0.8 kcal/mol  (addition)
2. CCSS[C@@H](N)[C@@](C)(N)SCO; barrier 76.8 ± 2.2 kcal/mol, ΔE -7.2 ± 0.8 kcal/mol  (addition)
3. CC(N)(CCSSCN)SCO; barrier 95.5 ± 0.8 kcal/mol, ΔE -12.1 ± 0.8 kcal/mol  (addition)

---

Start: C/C=C(/Cl)C(C)/C=C/NC
1. CC[C@@]1(Cl)[C@@H](C)[C@@H]1/C=N/C; barrier 60.8 ± 0.7 kcal/mol, ΔE 1.5 ± 0.7 kcal/mol
2. C/C=C(/Cl)C(C)C/C=N/C; barrier 65.2 ± 0.7 kcal/mol, ΔE -2.9 ± 0.7 kcal/mol  ([1,3] hydrogen shift)
3. C/C=C(/Cl)[C@@]1(C)C[C@@H]1NC; barrier 72.4 ± 0.7 kcal/mol, ΔE 8.7 ± 0.7 kcal/mol
4. CC[C@@]1(Cl)[C@H](/C=N\C)[C@@H]1C; barrier 73.8 ± 0.7 kcal/mol, ΔE 5.4 ± 0.7 kcal/mol
5. CC/C(Cl)=C(C)/C=C/NC; barrier 81.1 ± 0.7 kcal/mol, ΔE -6.5 ± 0.7 kcal/mol  ([1,3] hydrogen shift)